Computed reactions and their energies (electronic energies, gas phase; products apart, ions in contact; closed-shell steps only; from a machine-learned potential)

**COCC/C(C)=N\O**
* COCC/C(C)=[NH+]\[O-], ΔE = 9.8 ± 0.6 kcal/mol  ([1,2] hydrogen shift)
* C=C/C(C)=N\O.CO, ΔE = 15.4 ± 0.6 kcal/mol  (loss of methanol)
* C=C(CCOC)NO, ΔE = 13.7 ± 0.6 kcal/mol  ([1,3] hydrogen shift)
* CC#[N+][O-].CCOC, ΔE = 33.0 ± 0.6 kcal/mol
* C=C(C)N=O.COC, ΔE = 40.4 ± 0.6 kcal/mol
* COCCC(C)N=O, ΔE = 18.7 ± 0.6 kcal/mol  ([1,3] hydrogen shift)

**CC(C)/C(Cc1ccncc1)=N\O**
* C.C/C=C(/Cc1ccncc1)N=O, ΔE = 32.8 ± 0.9 kcal/mol  (loss of methane)

**C#CC/C(C)=N/O**
* C#C/C=C(\C)NO, ΔE = 8.9 ± 0.5 kcal/mol  ([1,3] hydrogen shift)
* C=C1CC1(C)N=O, ΔE = 18.6 ± 0.5 kcal/mol

**N#C/C(CC1CC1)=N/O**
* C=CCC/C(C#N)=N\O, ΔE = -5.4 ± 0.6 kcal/mol
* C1CC1.C=C(C#N)N=O, ΔE = 41.3 ± 0.6 kcal/mol
* CC1CC1.N#CC#[N+][O-], ΔE = 37.3 ± 0.6 kcal/mol
* C1=CC1.C=C(C#N)NO, ΔE = 63.7 ± 0.6 kcal/mol
* N#C/N=C(/O)CC1CC1, ΔE = -37.5 ± 0.6 kcal/mol

**OC/C(O)=N/O**
* O.O=C=NCO, ΔE = -30.3 ± 0.4 kcal/mol  (loss of water)
* ONC1(O)CO1, ΔE = 26.7 ± 0.4 kcal/mol
* O=C(CO)NO, ΔE = -2.6 ± 0.4 kcal/mol
* O/C=C(\O)NO, ΔE = 19.6 ± 0.4 kcal/mol  ([1,3] hydrogen shift)
* C=C(O)N=O.O, ΔE = 27.3 ± 0.4 kcal/mol  (loss of water)

**CN(C)/C(CN)=N\O**
* CN(C)C1(NO)CN1, ΔE = 22.1 ± 0.6 kcal/mol
* CN(C)/C(=C/N)NO, ΔE = 11.6 ± 0.6 kcal/mol  ([1,3] hydrogen shift)
* CN(C)/C(C[NH3+])=N\[O-], ΔE = 52.6 ± 0.6 kcal/mol  ([1,5] hydrogen shift)
* C.C/N=C(\CN)N=O, ΔE = 28.7 ± 0.6 kcal/mol  (loss of methane)
* C=[NH2+].CN(C)C#N.[OH-], ΔE = 66.8 ± 2.1 kcal/mol
* C=N.CN(C)/C=N\O, ΔE = 23.4 ± 0.6 kcal/mol

**C/C(CC#N)=N\O**
* C/C(CC#N)=[NH+]\[O-], ΔE = 12.1 ± 0.5 kcal/mol  ([1,2] hydrogen shift)
* C=C(CC#N)[N-][OH2+], ΔE = 63.9 ± 0.5 kcal/mol  ([1,4] hydrogen shift)
* CC1(N=O)CC1=N, ΔE = 53.2 ± 0.5 kcal/mol
* CC(CC#N)N=O, ΔE = 17.1 ± 0.5 kcal/mol  ([1,3] hydrogen shift)

**O=C(O)CC/C(CC(=O)O)=N\O**
* C/C(CCC(=O)O)=N/O.O=C=O, ΔE = -4.9 ± 0.8 kcal/mol  (loss of carbon dioxide)
* O=N[C@]1(CC(=O)O)CC[C@@H](O)O1, ΔE = 34.1 ± 0.8 kcal/mol

**CN(C)/C(CCN)=N/O**
* C=C(NO)N(C)C.C=N, ΔE = 38.0 ± 0.6 kcal/mol
* C[N+](C)=C(CCN)N[O-], ΔE = 14.2 ± 0.6 kcal/mol  ([1,2] hydrogen shift)
* C=C/C(=N\O)N(C)C.N, ΔE = 14.9 ± 0.6 kcal/mol  (loss of ammonia)
* C=C(N=O)N(C)C.CN, ΔE = 44.2 ± 0.6 kcal/mol  (loss of methylamine)
* CN(C)C(CCN)N=O, ΔE = 21.8 ± 0.6 kcal/mol  ([1,3] hydrogen shift)

**O/N=C(\Cl)COc1ccccc1**
* C=C(Cl)N(O)C1C=CC=CC1=O, ΔE = 27.1 ± 0.8 kcal/mol  ([3,3] sigmatropic shift)

**CC#C/C(CC1CO1)=N\O**
* CC#C/C(CC1CO1)=[NH+]\[O-], ΔE = 9.9 ± 0.7 kcal/mol  ([1,2] hydrogen shift)
* CC#CC(/C=C/CO)=N\O, ΔE = -13.4 ± 0.7 kcal/mol
* CC#C/C(CC(C)=O)=N\O, ΔE = -28.4 ± 0.7 kcal/mol
* CC#C/C(CCC=O)=N\O, ΔE = -21.5 ± 0.7 kcal/mol
* C=C1CO1.CC=C=C=NO, ΔE = 49.6 ± 0.7 kcal/mol

**C#CC/C(CC)=N\O**
* C#CC/C(CC)=[NH+]\[O-], ΔE = 10.4 ± 0.6 kcal/mol  ([1,2] hydrogen shift)
* C=C1CC(CC)=NO1, ΔE = -28.4 ± 0.6 kcal/mol
* C=C=C.CC=C=NO, ΔE = 41.2 ± 0.6 kcal/mol
* C=C1CC/C(=N/O)C1, ΔE = -29.5 ± 0.6 kcal/mol